Computed reactions and their energies (electronic energies, gas phase; products apart; machine-learned potential, ±0.7 kcal/mol)

product, reaction energy (kcal/mol)

Reactions of CC(C)=C1COCN=C1N
CC(C)=C1COCNC1=N	2
C=NC(N)=C=C(C)C.C=O	55
C=NC(N)C(C=O)=C(C)C	15